Partners for FC(F)(F)c1ccccn1: lowest calculated barriers found (gas phase, no zero-point energy; relative to separate molecules; ±4 kJ/mol)

| partner | products | barrier (kJ/mol) | reaction energy (kJ/mol) |
|---|---|---|---|
| hydrogen bromide | FC(F)(F)C1=CC=CC(Br)N1 | 43 | 16 |
| phosphaethene | FC(F)(F)[C@]12C=C[C@H](C=N1)PC2 | 59 | -71 |
| formonitrile oxide | FC(F)(F)C12C=CC=CN1C=NO2 | 84 | -63 |
| nitrone | CN1C[C@H]2C=NC(C(F)(F)F)=C[C@H]2O1 | 98 | 1 |
| hydroxyborane | OBN1CC=CC=C1C(F)(F)F | 144 | -104 |
| 1-methoxybutadiene | C=C[C@H]1[C@H](OC)[C@@H]2C=C[C@H]1C(C(F)(F)F)=N2 | 154 | 4 |
| hydrogen cyanide | FC(F)(F)[C@]12C=C[C@H](C=N1)N=C2 | 166 | 63 |
| isoprene | C=C(C)[C@H]1C[C@@H]2C=CN1C(C(F)(F)F)=C2 | 175 | 75 |
| silane | FC(F)(F)[C@H]1C=C[C@H]([SiH3])C=N1 | 181 | 1 |
| cyclopentadiene | FC(F)(F)c1cccc(C2C=CCC2)n1 | 190 | -96 |